[R]C(=O)C=CC=C (ring closure (ring of 4)): calculated barriers for 5 substituents R (gas phase, no zero-point energy; lowest routes found; machine-learned potential)

R = hydroxy: C=C/C=C\C(=O)O → O=C(O)C1C=CC1

| R | barrier (kJ/mol) | reaction energy (kJ/mol) |
|---|---|---|
| chloromethyl | 185 ± 2 | 50 ± 2 |
| fluoro | 190 ± 3 | 52 ± 2 |
| trifluoromethoxy | 191 ± 4 | 53 ± 3 |
| oxiranyl | 193 ± 2 | 52 ± 2 |
| hydroxy | 194 ± 2 | 54 ± 1 |